Computed reactions, easiest found (electronic energies, gas phase; reactants and products apart; closed-shell steps only; from a machine-learned potential, ±0.7 kcal/mol)

Reactant: C/N=C(/[SiH2]C)C(=O)ON
Product: C/N=C\C(=O)ON[SiH2]C
Barrier: 58.1 kcal/mol
Reaction energy: -7.7 kcal/mol


Reactant: CC/C=C(/C)Br.SNC1=CCN1
Product: CCC[C@](C)(Br)[C@@H]1CN=C1NS
Barrier: 26.6 kcal/mol
Reaction energy: -38.8 kcal/mol

Reactant: CC/C=C(/C)Br.SNC1=CCN1
Product: CCC[C@](C)(Br)[C@@H]1CN/C1=N\S
Barrier: 30.0 kcal/mol
Reaction energy: -45.6 kcal/mol


Reactant: C[C@H](O)[C@]1(CN)N=NC(=O)N1
Product: C=N.CC(O)c1nnc(O)[nH]1
Barrier: 34.6 kcal/mol
Reaction energy: 17.1 kcal/mol


Reactant: CO[C@](C)(NS)[C@H](N)O
Product: C/C(=N/S)C(N)O.CO
Barrier: 53.7 kcal/mol
Reaction energy: 12.6 kcal/mol

Reactant: CO[C@](C)(NS)[C@H](N)O
Product: COC(C)(C=N)NS.O
Barrier: 57.3 kcal/mol
Reaction energy: 12.6 kcal/mol